Computed reactions, easiest found (gas phase, no zero-point energy; products apart; from a machine-learned potential, ±0.6 kcal/mol)

reaction, barrier, reaction energy (kcal/mol)
NCN(O)C(N)C=O -> N[C@@H]1[C@H](O)NCN1O | 33 | -6
NCN(O)C(N)C=O -> NCN1O[C@@H](O)[C@H]1N | 49 | 8
NCN(O)C(N)C=O -> N=CC=O.NCNO | 52 | 20
NCN(O)C(N)C=O -> NC/N=C(\N)C=O.O | 59 | -36
NCN(O)C(N)C=O -> NC/N=C(/N)C=O.O | 62 | -30
NCN(O)C(N)C=O -> N/C=N/C(N)C=O.O | 64 | -32